Calculated reactions, lowest barriers found (electronic energies, gas phase; reactants and products apart; closed-shell steps only; machine-learned potential)

# COc1ccc(C(Cl)CO)cc1
  C=O.COC1=CC/C(=C\Cl)C=C1   energy change 205 ± 4 kJ/mol, barrier 287 ± 4 kJ/mol  (loss of formaldehyde)
  COC1=CC[C@]2(C=C1)OC[C@@H]2Cl   energy change 173 ± 4 kJ/mol, barrier 346 ± 4 kJ/mol
  C=O.COc1ccc(CCl)cc1   energy change 92 ± 4 kJ/mol, barrier 404 ± 4 kJ/mol  (loss of formaldehyde)


# CCSC(=N)C(C)Br
  C=C.CC(Br)C(N)=S   energy change 65 ± 2 kJ/mol, barrier 217 ± 2 kJ/mol  (loss of ethylene)
  Br.C=CC(=N)SCC   energy change 87 ± 2 kJ/mol, barrier 242 ± 2 kJ/mol  (loss of hydrogen bromide)
  CC(Br)C#N.CCS   energy change 59 ± 2 kJ/mol, barrier 264 ± 2 kJ/mol
  CCS/C(N)=C(/C)Br   energy change 36 ± 2 kJ/mol, barrier 289 ± 2 kJ/mol  ([1,3] hydrogen shift)
  CCSC(=N)CCBr   energy change 5 ± 2 kJ/mol, barrier 306 ± 3 kJ/mol
  C=C.CC(Br)C(=N)S   energy change 116 ± 2 kJ/mol, barrier 322 ± 2 kJ/mol  (loss of ethylene)
  CCBr.CCSC#N   energy change 53 ± 2 kJ/mol, barrier 462 ± 9 kJ/mol


# OCC(Cl)C1CC1
  Cl.O/C=C/C1CC1   energy change 76 ± 2 kJ/mol, barrier 217 ± 2 kJ/mol  (loss of hydrogen chloride)
  Cl.O/C=C\C1CC1   energy change 69 ± 2 kJ/mol, barrier 230 ± 2 kJ/mol  (loss of hydrogen chloride)
  Cl.OCC=C1CC1   energy change 133 ± 2 kJ/mol, barrier 260 ± 2 kJ/mol  (loss of hydrogen chloride)
  OC(CCl)C1CC1   energy change 1 ± 2 kJ/mol, barrier 261 ± 2 kJ/mol
  C/C=C/C(Cl)CO   energy change -30 ± 2 kJ/mol, barrier 290 ± 9 kJ/mol
  C=CCC(Cl)CO   energy change -20 ± 2 kJ/mol, barrier 311 ± 9 kJ/mol
  C=C(Cl)C1CC1.O   energy change 56 ± 2 kJ/mol, barrier 312 ± 2 kJ/mol  (loss of water)
  CC/C=C(/Cl)CO   energy change -16 ± 2 kJ/mol, barrier 337 ± 9 kJ/mol
  OCC/C=C\CCl   energy change -11 ± 2 kJ/mol, barrier 344 ± 2 kJ/mol
  C=O.ClCC1CC1   energy change 93 ± 2 kJ/mol, barrier 414 ± 2 kJ/mol  (loss of formaldehyde)


# CC1(C)C(=N)C1(C)O
  CC(=O)C(N)=C(C)C   energy change -145 ± 2 kJ/mol, barrier 60 ± 2 kJ/mol
  CC(=O)C(C)(C)[C]N   energy change -6 ± 2 kJ/mol, barrier 125 ± 2 kJ/mol


# CC1(C23N=S2N3)CS1.CC1=CC1SN
  CC1C(SN)C1N1S2=NC12C1(C)CS1   energy change -178 ± 4 kJ/mol, barrier 264 ± 4 kJ/mol  (addition)


# N#CN1CSC1=C=O
  N#C[N+](=C=C=O)C[S-]   energy change 142 ± 9 kJ/mol, barrier 158 ± 9 kJ/mol  (ring opening)
  N#C[N-]C[S+]=C=C=O   energy change 86 ± 2 kJ/mol, barrier 167 ± 9 kJ/mol  (ring opening)
  N#C[N+]1=CS/C1=C\[O-]   energy change 4 ± 2 kJ/mol, barrier 211 ± 2 kJ/mol  ([1,4] hydrogen shift)